Isomers, calculated energies in kcal/mol (gas phase, electronic energies; best shapes found; from a machine-learned potential)

N#Cc1ccc(CC(=[NH2+])Br)cc1 < N#Cc1ccc(C/[NH+]=C/Br)cc1 < N#CC1=C[C@H]2[C@@H](C=C1)[C@@H]2C(=[NH2+])Br
0.0, 11.0 ± 0.8, 30.1 ± 0.8

C=NC(C)(S)C[SiH2]O < CC1(S)NCOC[SiH2]1 < C=NC(C)(S)[SiH2]CO < C=[NH+]C(C)([S-])[SiH2]CO < C/N=C(\C)[SH+][SiH-]CO
0.0, 33.3 ± 0.6, 40.4 ± 0.6, 62.7 ± 0.6, 70.0 ± 0.6

CC(=[NH2+])C=O < C=C([NH3+])C=O < C=C(N)C=[OH+] < CC(N)C#[O+]
0.0, 5.2 ± 0.3, 15.4 ± 0.3, 15.7 ± 0.3

C=C(C)O[SiH2]F < C/C(=C\F)[SiH2]O < C=C(CF)[SiH2]O < CC1(CF)O[SiH2]1
0.0, 39.8 ± 0.4, 43.8 ± 0.4, 71.6 ± 0.4

[BH2-]1SC=C2CC[O+]=CC12 < S=CC1=CBCOCC1 < BC1C=C(C=S)CCO1 < S/C=C1/CCO[C@H]2B[C@@H]12 < [SH+]=CC1=CCO[C@H]2[BH2-][C@@H]12 < S=CC1=CC[OH+][C@H]2[BH2-][C@@H]12
0.0, 5.7 ± 0.7, 14.5 ± 0.7, 33.1 ± 0.7, 56.3 ± 2.1, 58.3 ± 0.7

CN1CC(C)(F)C1=O < COC1=NCC1(C)F < C=N/C(OC)=C(\C)F
0.0, 22.5 ± 0.6, 30.4 ± 0.6

C=C(C#N)C=N < CC(=C=N)C#N < CC1(C#N)C=N1 < N#CC1=C(N)C1 < N=C=C1CC1=N
0.0, 5.6 ± 0.4, 23.9 ± 0.4, 28.3 ± 0.4, 50.8 ± 0.4

O=c1[nH]c(P)cs1 < O=C1NC(=P)CS1 < Oc1nc(P)cs1 ≈ O=C1N[C@H]2P[C@H]2S1 < O=C=N/C(P)=C\S < O=C=NC(P)C=S < O=CNC(=P)C=S < O=C/N=C(/P)C=S
0.0, 1.0 ± 0.5, 7.4 ± 0.5, 7.4 ± 0.5, 17.8 ± 0.5, 23.6 ± 0.5, 28.9 ± 0.5, 42.6 ± 0.5

C/N=C(/C)C/C(=C/N)SN < C/N=C(/C)C/C(=C\N)SN < C[C@@]12C[C@]1(SN)CNCN2 < C=C(C/C(C)=N\CN)SN < C=N[C@]1(C)C[C@@]1(CN)SN
0.0, 1.3 ± 0.7, 5.4 ± 0.7, 5.6 ± 0.7, 16.6 ± 0.7

C#CS/C(C)=C(\C)Cl < CC1(C)S[C]C=C1Cl < CC1=C[C]SC1(C)Cl < CC1=[S+][C-]=CC1(C)Cl
0.0, 0.4 ± 0.6, 1.6 ± 0.6, 22.6 ± 0.6